Easiest reactions found, calculated (gas phase, no zero-point energy; relative to separate molecules; from a machine-learned potential, ±3 kJ/mol)

reactant: NC(=O)C1CO1.c1c[nH]cn1
product: N[C@](O)([C@H]1C=NC=N1)[C@H]1CO1
reaction energy: 79 kJ/mol
barrier: 174 kJ/mol

reactant: NC(=O)C1CO1.c1c[nH]cn1
product: N=C(O[C@H]1CN=CN1)[C@@H]1CO1
reaction energy: 54 kJ/mol
barrier: 200 kJ/mol

reactant: NC(=O)C1CO1.c1c[nH]cn1
product: N=C(O[C@H]1CNC=N1)[C@@H]1CO1
reaction energy: 70 kJ/mol
barrier: 210 kJ/mol

reactant: NC(=O)C1CO1.c1c[nH]cn1
product: NC(=O)[C@H]1O[C@@H]1[C@@H]1N=CCN1
reaction energy: 3 kJ/mol
barrier: 277 kJ/mol

reactant: NC(=O)C1CO1.c1c[nH]cn1
product: N/C(OC1CN=CN1)=C1/CO1
reaction energy: 170 kJ/mol
barrier: 281 kJ/mol

reactant: NC(=O)C1CO1.c1c[nH]cn1
product: N/C(OC1CNC=N1)=C1/CO1
reaction energy: 179 kJ/mol
barrier: 285 kJ/mol

reactant: NC(=O)C1CO1.c1c[nH]cn1
product: NC(=O)[C@H]1O[C@H]1[C@H]1C=NCN1
reaction energy: 15 kJ/mol
barrier: 290 kJ/mol